Easiest reactions found, calculated (gas phase, no zero-point energy; reactants and products apart)

**CP1CCC1=O.N=C=NN=O**

| product | reaction energy (kJ/mol) | barrier (kJ/mol) | kind |
|---|---|---|---|
| CPCC=C=O.N#C/N=[NH+]/[O-] | 45 ± 3 | 161 ± 3 |  |
| CP(CCN=O)C(=O)N=C=N | -136 ± 3 | 182 ± 3 |  |
| CCP(C)C(=O)N=C=NN=O | -91 ± 3 | 189 ± 4 |  |
| CP(#CO)CCN=C=NN=O | 159 ± 3 | 398 ± 3 |  |


**CN1CC=C(Cl)C1O**

| product | reaction energy (kJ/mol) | barrier (kJ/mol) | kind |
|---|---|---|---|
| CNC/C=C(/Cl)C=O | 45 ± 2 | 160 ± 2 |  |
| Cn1ccc(Cl)c1.O | -37 ± 2 | 216 ± 2 | loss of water |
| CN1C=C(Cl)C(O)C1 | 9 ± 2 | 240 ± 3 | [1,3] shift of a group |
| CN1CC=C(O)C1Cl | -16 ± 2 | 240 ± 3 |  |
| CN(C=O)C/C=C/Cl | -27 ± 2 | 268 ± 2 |  |
| CN1CC=CC1=O.Cl | -66 ± 2 | 313 ± 2 | loss of hydrogen chloride |
| CN1CC1/C(Cl)=C\O | 84 ± 2 | 320 ± 9 | [1,3] shift of a group |
| CN1CC[C@@]2(Cl)O[C@@H]12 | 64 ± 2 | 325 ± 2 |  |


**C=C=C(Cl)C1=C(C)OCB1**

| product | reaction energy (kJ/mol) | barrier (kJ/mol) | kind |
|---|---|---|---|
| C=C/C(Cl)=C1/BCOC1=C | 1 ± 3 | 145 ± 3 | [1,5] hydrogen shift |
| C=C1C(Cl)=C2BCOC12C | 82 ± 3 | 171 ± 3 | ring closure (ring of 4) |
| C=C1[BH-]2C[O+]=C(C)C2=C1Cl | 132 ± 3 | 179 ± 3 | ring closure (ring of 4) |
| C=C=C=C1BCOC1=C.Cl | 149 ± 3 | 188 ± 3 | loss of hydrogen chloride |
| C=C1OCBC12C(C)=C2Cl | 137 ± 3 | 227 ± 3 |  |
| C#C/C(Cl)=C1\BCOC1C | 81 ± 3 | 372 ± 3 | [1,5] hydrogen shift |


**COC1=C(C)C=C(C)C(P)S1**

| product | reaction energy (kJ/mol) | barrier (kJ/mol) | kind |
|---|---|---|---|
| COC(=S)/C(C)=C\C(C)=C/P | 31 ± 3 | 129 ± 3 | ring opening |
| COC(=S)C(C)/C=C(/C)C=P | 21 ± 3 | 164 ± 3 |  |
| CC1=C[C@@H](C)[C@H](P)S[C@]12CO2 | 33 ± 3 | 338 ± 3 |  |